Loss of acetaldehyde: 10 computed examples (gas phase, electronic energies; products apart; closed-shell steps only; machine-learned potential, ±3 kJ/mol)

barrier, reaction energy in kJ/mol
C=COC(C)(C)NO → CC(C)=NO.CC=O: 119, -28
CCOS/C=N/CO → CC=O.OCNC=S: 197, -74
CC(=O)C(C)([SiH3])CCN → C/C([SiH3])=C/CN.CC=O: 341, 127
BO[C@@H](Br)O[C@@H](N=C)[C@@H](C)O → BOC(Br)OCN=C.CC=O: 410, 74
BO[C@@H](Br)O[C@@H](N=C)[C@@H](C)O → BOC(Br)O/C=N/C.CC=O: 219, 35
CN[C@@H]1N[C@H](C)O[C@@H]1C → C/C=N/CNC.CC=O: 404, 97
C=C(ON)C(Cl)(Cl)C(C)OC → CC=O.CCC(ON)=C(Cl)Cl: 341, 16
C[C@H](C[C@@H](C)O)[C@@H](C)CC#N → CC(C)C(C)CC#N.CC=O: 373, 50
C[C@@H](O)C1=CCN[C@@H]1N=O → CC=O.O=NC1C=CCN1: 385, 68
CC(=O)C(C)([SiH3])CCN → CC(=[SiH2])CCN.CC=O: 297, 207